[R][SiH2]Cl with nitrone (addition): calculated barriers for 5 substituents R (gas phase, no zero-point energy; relative to separate molecules; lowest routes found; ±0.6 kcal/mol)

R = allyl: C=CC[SiH2]Cl.C=[N+](C)[O-] → C=CC[SiH](Cl)ON(C)C

| R | barrier (kcal/mol) | reaction energy (kcal/mol) |
|---|---|---|
| chloro | 5.0 | -55.8 |
| methoxycarbonyl | 6.1 | -55.5 |
| H | 7.5 | -54.0 |
| propynyl | 11.3 | -54.8 |
| allyl | 12.1 | -52.6 |